Calculated reactions (gas phase, no zero-point energy; reactants and products apart; closed-shell steps only; machine-learned potential)

CCN(C)CC([NH2:1])=[O:2] → CCN(C)CC(=[NH:1])[OH:2] ([1,3] hydrogen shift): broken N1–H3; formed O2–H3; Ea = 50.6 ± 0.6 kcal/mol, ΔE 12.2 ± 0.6 kcal/mol

C[CH2:1][N:2](C)[CH2:3]C(N)=[O:4] → C/[CH:1]=[N:2]/C.NC(=[CH2:3])[OH:4] (fragmentation): broken C1–H5, N2–C3; formed O4–H5; Ea = 74.6 ± 0.6 kcal/mol, ΔE 34.6 ± 0.6 kcal/mol

CN(C[C:2](N)=[O:3])[CH2:1]C → CN1C[C@@H:2](N)[O:3][C@@H:1]1C (rearrangement): broken C1–H4; formed C1–O3, C2–H4; Ea = 74.9 ± 0.6 kcal/mol, ΔE 13.2 ± 0.6 kcal/mol

CCN(C)[CH2:1][C:2](=O)[NH2:3] → CCN(C)[CH3:1].O=[C:2]=[NH:3] (loss of isocyanic acid): broken C1–C2, N3–H4; formed C1–H4; Ea = 92.4 ± 0.6 kcal/mol, ΔE 18.6 ± 0.6 kcal/mol

---

C/[C:1](O)=C/[NH:2]S.CC(O)(CO)[SH:3] → CC(O)(CO)[SH:3].C[CH:1](O)/C=[N:2]/S (exchange): broken N2–H4, S3–H5; formed C1–H5, H4–S3; Ea = 34.8 ± 0.9 kcal/mol, ΔE -1.3 ± 0.8 kcal/mol

C/[C:1](O)=C/N[SH:2].CC(S)(CO)[OH:3] → CC(S)(CO)[OH:3].C[CH:1](O)/C=[NH+]/[S-:2] (exchange): broken S2–H4, O3–H5; formed C1–H5, H4–O3; Ea = 37.4 ± 0.8 kcal/mol, ΔE 5.3 ± 0.8 kcal/mol

---

C[C@@H]1CC[C@H]2C[CH2:1][C@@H:2]1[S:3]2 → C[C@@H]1CC[C@H]([SH:3])C[CH:1]=[CH:2]1 (rearrangement): broken C1–H4, C2–S3; formed S3–H4; Ea = 69.3 ± 2.1 kcal/mol, ΔE 14.4 ± 0.6 kcal/mol

C[C@H]1[C@@H]2CC[C@H:3]([CH2:2][CH2:1]1)[S:4]2 → CC(C1CC[CH-:3][SH+:4]1)[CH:1]=[CH2:2] (rearrangement): broken C1–H5, C2–C3; formed S4–H5; Ea = 89.7 ± 0.6 kcal/mol, ΔE 76.2 ± 0.6 kcal/mol

C[C@@H]1CC[C@H:1]2[CH2:2][CH2:3][C@@H:4]1[S:5]2 → CC(CC/[CH:1]=[CH:2]\[CH3:3])[CH:4]=[S:5] (rearrangement): broken C1–S5, C2–H6, C3–C4; formed C3–H6; Ea = 106.4 ± 0.6 kcal/mol, ΔE 31.8 ± 0.6 kcal/mol

C1C[C@@H:2]([CH3:1])[C@@H:3]2CC[C@H]1S2 → C(C[CH:2]=[CH2:1])C1CC[CH2:3]S1 (rearrangement): broken C1–H4, C2–C3; formed C3–H4; Ea = 107.5 ± 0.6 kcal/mol, ΔE 15.6 ± 0.6 kcal/mol

C[C@@H:1]1[CH2:2][CH2:3][C@H]2CC[C@@H:4]1[S:5]2 → C/[CH:1]=[CH:4]/CCC([CH:3]=[CH2:2])[SH:5] (rearrangement): broken C1–C2, C3–H6, C4–S5; formed S5–H6; Ea = 124.0 ± 2.1 kcal/mol, ΔE 32.7 ± 0.7 kcal/mol